Computed reactions, easiest found (gas phase, no zero-point energy; reactants and products apart; closed-shell steps only; from a machine-learned potential)

reaction, barrier, reaction energy (kJ/mol)
C1=CCCSN=1.C=C(CCl)NC >> CNC1(CCl)CC2=CCCSN21  24 ± 4  -186 ± 4
C=C(O)CC1=NC1 >> C=C1CN1.C=C=O  153 ± 2  95 ± 2
C=C(O)CC1=NC1 >> C=C=CC1=NC1.O  305 ± 2  112 ± 2
C=C(O)CC1=NC1 >> C#CO.C=C1CN1  326 ± 2  236 ± 2
C=C(O)CC1=NC1 >> C=C=O.CC1=NC1  385 ± 2  61 ± 2
CSc1csc(O)n1.SC1=CCNC1 >> CS[C@H]1N=C(O)S[C@@H]1[C@H]1CNCC1=S  127 ± 4  -62 ± 4
OCC1=NCNCN1 >> C=N.C=NC(=N)CO  190 ± 2  156 ± 2
OCC1=NCNCN1 >> OCC1=NC[NH2+]C[N-]1  233 ± 2  130 ± 2
OCC1=NCNCN1 >> C=NCNC(=N)CO  254 ± 2  52 ± 2
OCC1=NCNCN1 >> OC=C1NCNCN1  270 ± 2  47 ± 2
OCC1=NCNCN1 >> C=NC/N=C(\N)CO  297 ± 2  39 ± 2
OCC1=NCNCN1 >> OCC1=NCNC=N1.[H][H]  326 ± 2  94 ± 2
C#CC(O)(O)C1=CNC1 >> C#CC(O)(O)C(=C)C=N  122 ± 3  -96 ± 3
C#CC(O)(O)C1=CNC1 >> C#CC(=O)C1=CNC1.O  196 ± 3  -2 ± 3
C#CC(O)(O)C1=CNC1 >> C=C1C(O)(O)C12C=NC2  225 ± 3  -4 ± 3
C=C([SiH3])CC#CCN >> NCC1=CC=C([SiH3])C1  288 ± 2  -153 ± 2
C/C(=N\N)C(C)(CCl)C(C)C >> CC(C)=C(C)CCl.C[C]NN  329 ± 3  270 ± 3
C/C(=N\N)C(C)(CCl)C(C)C >> C.CC(C)C(C)(C#[N+][NH-])CCl  351 ± 3  175 ± 3
C#C[C@H]1O[C@@H]1O.CN1OC1(F)S >> C#C/C=N\C.O=C(F)S.O=CO  150 ± 9  -329 ± 4
CC1C(Cl)=C1C#CN=O >> C/C=C(/Cl)C#CC#[N+][O-]  62 ± 9  -217 ± 3
CC1C(Cl)=C1C#CN=O >> CC1C(Cl)=C1C(=O)C#N  285 ± 3  -351 ± 3
C#CC(C)Br.CC1(F)C=N1 >> CC(Br)=C=C[C@H]1N[C@@]1(C)F  97 ± 3  -143 ± 3
C#CC(C)Br.CC1(F)C=N1 >> CC(Br)=C=CN1CC1(C)F  125 ± 3  -120 ± 3
C#CC(C)Br.CC1(F)C=N1 >> CC1=N[C@H]1/C=C(\F)[C@H](C)Br  164 ± 3  -178 ± 3
C1=NCCCS1.CC(O)(Cl)CO >> C[C@](O)(Cl)CO[C@H]1NCCCS1  150 ± 4  -33 ± 4
C1=NCCCS1.CC(O)(Cl)CO >> C=NCCCSOCC(C)(O)Cl  399 ± 9  83 ± 4
CCC(=N)C(C)Cl >> C=CC(=N)CC.Cl  245 ± 2  74 ± 2
CCC(=N)C(C)Cl >> CC/C(N)=C(/C)Cl  275 ± 2  12 ± 2
CCC(=N)C(C)Cl >> C/C=C(\N)C(C)Cl  296 ± 2  2 ± 2
CCC(=N)C(C)Cl >> CCC(C)C(=N)Cl  314 ± 2  -16 ± 2
CCC(=N)C(C)Cl >> CC[C@]1(N)C[C@H]1Cl  368 ± 2  67 ± 2
CCC(=N)C(C)Cl >> CC.CC(Cl)C#N  429 ± 2  46 ± 2